Easiest reactions found, calculated (gas phase, no zero-point energy; relative to separate molecules; products apart, ions in contact; closed-shell steps only; machine-learned potential)

Start: CSCCN=O.N=CNC#CO

| product | barrier (kcal/mol) | reaction energy (kcal/mol) | kind |
|---|---|---|---|
| CSC/C=N\O/C(=C/O)NC=N | 28.6 ± 0.8 | -61.8 ± 0.9 | addition |

Start: CC1(N)C[SiH2]CCO1

| product | barrier (kcal/mol) | reaction energy (kcal/mol) | kind |
|---|---|---|---|
| CC(=N)C[SiH2]CCO | 47.1 ± 0.6 | 6.7 ± 0.6 |  |
| C/C(N)=C\[SiH2]CCO | 59.5 ± 0.6 | 9.2 ± 0.6 |  |
| CC1=C[SiH2]CCO1.N | 65.2 ± 0.6 | 13.2 ± 0.6 | loss of ammonia |
| CC(=O)C[SiH2]CCN | 69.7 ± 0.6 | -2.4 ± 0.6 |  |
| C=C1C[SiH2]CCO1.N | 72.4 ± 0.6 | 21.1 ± 0.6 | loss of ammonia |

Start: CC(C(=O)[O-])[Si](C)(C)C

| product | barrier (kcal/mol) | reaction energy (kcal/mol) | kind |
|---|---|---|---|
| C/C=C(\[O-])O[Si](C)(C)C | 12.9 ± 0.6 | 4.3 ± 0.6 | [1,3] shift of a group |
| C/C(=C(\[O-])O)[Si](C)(C)C | 48.1 ± 0.6 | 16.8 ± 0.6 | [1,3] hydrogen shift |
| CO/C([O-])=C\[Si](C)(C)C | 94.4 ± 0.6 | 27.3 ± 0.6 | [1,3] shift of a group |

Start: COC(Cc1ccc(Cl)cc1)C(=O)[O-]

| product | barrier (kcal/mol) | reaction energy (kcal/mol) | kind |
|---|---|---|---|
| COC([CH-]c1ccc(Cl)cc1)C(=O)O | 28.6 ± 1.0 | 27.6 ± 1.0 | [1,4] hydrogen shift |
| CO/C(Cc1ccc(Cl)cc1)=C(\[O-])O | 54.2 ± 1.0 | 27.3 ± 1.0 | [1,3] hydrogen shift |
| COC(=O)C([O-])Cc1ccc(Cl)cc1 | 63.3 ± 1.0 | 23.6 ± 1.0 | [1,4] shift of a group |
| C=C1C=CC(Cl)=CC1O/C([O-])=C/OC | 79.8 ± 1.1 | 70.8 ± 1.0 | [3,3] sigmatropic shift |

Start: CC(CS(C)(=O)=O)C(=O)[O-]

| product | barrier (kcal/mol) | reaction energy (kcal/mol) | kind |
|---|---|---|---|
| CC(C=S(C)(=O)[O-])C(=O)O | 23.6 ± 0.7 | 21.9 ± 0.7 | [1,4] hydrogen shift |
| CC1COC1=O.CS(=O)[O-] | 41.2 ± 0.7 | 23.1 ± 0.7 |  |
| C=CC.CS(=O)[O-].O=C=O | 43.7 ± 0.7 | 21.9 ± 0.7 |  |
| C/C(CS(C)(=O)=O)=C(/[O-])O | 54.6 ± 0.7 | 18.5 ± 0.7 | [1,3] hydrogen shift |
| C/C(CS(C)(=O)=O)=C(\[O-])O | 61.2 ± 0.7 | 19.8 ± 0.7 | [1,3] hydrogen shift |
| COC(=O)C(C)CS(=O)[O-] | 72.6 ± 0.7 | 16.4 ± 0.7 | [1,5] shift of a group |
| C=CCS(C)(=O)=O.O=[C-]O | 78.3 ± 0.8 | 62.4 ± 0.8 |  |

Start: CC(Cc1ccccc1)C(=O)[O-]

| product | barrier (kcal/mol) | reaction energy (kcal/mol) | kind |
|---|---|---|---|
| C/C(Cc1ccccc1)=C(\[O-])O | 55.1 ± 0.5 | 24.0 ± 0.5 | [1,3] hydrogen shift |
| C/C(Cc1ccccc1)=C(/[O-])O | 55.2 ± 0.5 | 23.2 ± 0.5 | [1,3] hydrogen shift |
| C=C1C=CC=CC1O/C([O-])=C/C | 72.3 ± 0.5 | 67.2 ± 0.5 | [3,3] sigmatropic shift |
| CO/C([O-])=C/Cc1ccccc1 | 99.8 ± 0.5 | 37.0 ± 0.5 | [1,3] shift of a group |

Start: O=C([O-])C(S)COC(F)(F)F

| product | barrier (kcal/mol) | reaction energy (kcal/mol) | kind |
|---|---|---|---|
| O=C(O)C([S-])COC(F)(F)F | 2.3 ± 0.8 | -2.8 ± 0.8 | [1,4] hydrogen shift |
| C=CS.O=C=O.[O-]C(F)(F)F | 25.8 ± 0.8 | -6.8 ± 0.8 |  |
| C=C(S)C(=O)O.[O-]C(F)(F)F | 52.5 ± 0.8 | -11.3 ± 0.8 |  |
| F.O=C1OC(F)(F)OCC1[S-] | 61.4 ± 0.8 | -4.9 ± 0.8 | loss of hydrogen fluoride |
| O=C1OC1COC(F)(F)F.[SH-] | 69.0 ± 0.8 | 47.9 ± 0.8 |  |

Start: COc1ccc(C(CCl)C(=O)[O-])cc1

| product | barrier (kcal/mol) | reaction energy (kcal/mol) | kind |
|---|---|---|---|
| C=C(C(=O)O)c1ccc(OC)cc1.[Cl-] | 46.3 ± 1.0 | -12.3 ± 1.0 | loss of chloride |
| COc1[c-]cc(C(CCl)C(=O)O)cc1 | 89.8 ± 1.0 | 52.5 ± 1.0 | hydrogen shift |